Calculated relative energies of isomers, kJ/mol (gas phase, electronic energies; best shapes found; from a machine-learned potential, ±2 kJ/mol)

| isomer | energy |
|---|---|
| CCCC1=COCP1 | 0 |
| CC(C)C1=PCOC1 | 4 |
| CCCC1=PCOC1 | 7 |
| C=C(PC=O)C(C)C | 24 |
| C=CC1(C)COCP1 | 27 |
| C[C@@H]1C[C@]12COCP2 | 51 |
| C=P[C@]1(CO)C[C@H]1C | 84 |

| isomer | energy |
|---|---|
| C#CC1(OCC)BO1 | 0 |
| C#CC12[BH2-][O+]1CCO2 | 98 |
| BC1=C=COCCO1 | 117 |